Calculated start, saddle point and product (electronic energies, gas phase; machine-learned potential, ±0.7 kcal/mol)

NOC1=C(OC(O)CO)C1 → NOC1CC1=O.O=CCO

Reactant (Å):
N -2.453 0.601 0.212
O -1.918 1.786 0.839
C -0.576 1.666 0.938
C 0.562 1.093 0.734
O 1.345 0.126 0.255
C 0.647 -0.742 -0.646
O -0.383 -1.427 -0.024
C 1.659 -1.755 -1.123
O 1.066 -2.652 -2.034
C 0.595 2.324 1.598
H -2.899 0.957 -0.627
H -3.203 0.331 0.841
H 0.265 -0.130 -1.470
H -1.145 -0.826 0.054
H 2.471 -1.252 -1.640
H 2.062 -2.268 -0.245
H 0.296 -3.019 -1.591
H 0.988 3.256 1.194
H 0.738 2.213 2.673

Transition state (Å), 40.5 kcal/mol above it:
N -2.290 1.338 -0.764
O -1.859 1.913 0.493
C -0.598 1.459 0.746
C 0.665 1.229 0.305
O 1.389 0.526 -0.437
C 0.354 -1.046 -0.664
O -0.416 -1.112 0.351
C 1.524 -1.988 -0.715
O 1.054 -3.280 -1.062
C 0.511 1.869 1.682
H -2.571 2.153 -1.299
H -3.146 0.852 -0.515
H -0.067 -0.711 -1.613
H -0.603 0.064 0.709
H 2.218 -1.682 -1.491
H 2.026 -1.977 0.254
H 0.473 -3.576 -0.358
H 0.823 2.909 1.692
H 0.633 1.345 2.624

Product (Å), at -9.6 kcal/mol:
N -1.648 1.777 -0.908
O -1.341 2.234 0.424
C -0.673 1.208 1.092
C 0.783 1.082 0.908
O 1.696 0.774 0.196
C -0.008 -1.509 -0.780
O -0.496 -1.940 0.243
C 1.105 -2.236 -1.475
O 1.428 -3.430 -0.821
C 0.332 1.699 2.164
H -1.239 2.492 -1.503
H -2.653 1.901 -0.973
H -0.355 -0.567 -1.226
H -1.254 0.319 1.313
H 0.797 -2.429 -2.507
H 1.962 -1.556 -1.511
H 0.861 -3.460 -0.040
H 0.452 2.772 2.245
H 0.372 1.148 3.093

Changing bonds at start, saddle and product (Å; atoms numbered as listed): O5–C6 1.43, 1.90, 3.01; O7–H14 0.97, 1.24, 2.61; C3–H14 2.70, 1.40, 1.08


C=C1C=CN1OSC=S → C=C=C/C=N/OSC=S (ring opening)

Reactant (Å):
C -2.023 -0.568 -1.073
C -1.437 0.203 -0.170
C -1.736 1.115 0.936
C -0.428 1.138 1.262
N 0.005 0.387 0.110
O 0.628 -0.868 0.568
S 1.609 -1.503 -0.586
C 3.066 -0.629 -0.376
S 4.377 -0.919 -1.284
H -3.099 -0.621 -1.133
H -1.431 -1.163 -1.753
H -2.611 1.657 1.251
H 0.218 1.577 2.003
H 3.018 0.117 0.415

Transition state (Å), 21.6 kcal/mol above it:
C -2.359 -0.597 -1.072
C -1.778 0.273 -0.281
C -1.666 1.202 0.739
C -0.415 0.845 1.229
N 0.119 0.159 0.196
O 0.889 -0.953 0.726
S 1.934 -1.536 -0.407
C 3.223 -0.413 -0.348
S 4.543 -0.578 -1.275
H -3.394 -0.870 -0.915
H -1.811 -1.062 -1.879
H -2.264 2.081 0.913
H 0.076 0.970 2.183
H 3.064 0.402 0.357

Product (Å), at -9.8 kcal/mol:
C -2.862 0.152 -1.460
C -2.255 0.517 -0.367
C -1.657 0.872 0.749
C -0.412 0.279 1.236
N 0.340 -0.399 0.457
O 1.459 -0.875 1.220
S 2.490 -1.743 0.274
C 3.515 -0.527 -0.359
S 4.774 -0.890 -1.314
H -3.601 -0.635 -1.446
H -2.631 0.623 -2.406
H -2.105 1.638 1.368
H -0.131 0.427 2.274
H 3.238 0.482 -0.059

Bond lengths, start to saddle to product (Å; atoms in order): C2–N5 1.48, 1.96, 2.87